Easiest reactions found, calculated (gas phase, no zero-point energy; relative to separate molecules; machine-learned potential, ±4 kJ/mol)

reaction, barrier, reaction energy (kJ/mol)
ClC1CN1NBr.N=CC(=O)ON >> NOC(=O)[C@@H](N)N(Br)N1C[C@H]1Cl  136  -76
ClC1CN1NBr.N=CC(=O)ON >> NO/C([O-])=C/[NH2+]C1(Cl)CN1NBr  186  +87
ClC1CN1NBr.N=CC(=O)ON >> NO/C(O)=C/N[C@@H]1[C@@H](Cl)N1NBr  305  +22